Easiest reactions found, calculated (gas phase, electronic energies; reactants and products apart)

C#CC/N=C(/CC)CCl
- C#C/C=N\C(=C)CC.Cl: barrier 230 ± 3 kJ/mol   reaction energy 57 ± 3 kJ/mol
- C#CCN/C(=C/C)CCl: barrier 268 ± 3 kJ/mol   reaction energy 4 ± 3 kJ/mol
- C=C/C=N\C(=C\Cl)CC: barrier 292 ± 3 kJ/mol   reaction energy -80 ± 3 kJ/mol
- C=C1CN=C(CC)C1Cl: barrier 318 ± 9 kJ/mol   reaction energy -158 ± 3 kJ/mol
- C=C=CCCl.CCC#N: barrier 355 ± 3 kJ/mol   reaction energy -20 ± 3 kJ/mol

C=CNCC#N.CC#CSCBr
- C=C=C(SCBr)C(C)NCC#N: barrier 155 ± 4 kJ/mol   reaction energy -94 ± 4 kJ/mol